Calculated barriers for different R in [R]C1CN1 (gas phase, no zero-point energy; closed-shell steps only; lowest routes found)

R = chloro: ClC1CN1 → N/C=C/Cl

| R | barrier (kcal/mol) | reaction energy (kcal/mol) |
|---|---|---|
| 4-methoxyphenyl | 58.0 ± 2.1 | -16.5 ± 0.8 |
| phenyl | 58.0 ± 2.1 | -16.8 ± 0.6 |
| 4-(trifluoromethyl)phenyl | 58.4 ± 2.2 | -17.2 ± 0.9 |
| chloro | 63.1 ± 0.3 | -14.2 ± 0.3 |
| ethyl | 64.0 ± 0.4 | -13.8 ± 0.3 |
| difluoromethyl | 64.8 ± 0.4 | -16.5 ± 0.4 |
| tert-butyl | 65.2 ± 0.5 | -13.5 ± 0.5 |